Computed reactions, easiest found (gas phase, electronic energies; reactants and products apart; closed-shell steps only; machine-learned potential)

O=C(C[SiH3])OP(=O)(O)O.c1ccoc1
- O=C(C[SiH3])OP(=O)(O)OC1CC=CO1: activation energy 33.5 ± 1.0 kcal/mol, reaction energy -2.1 ± 1.0 kcal/mol  (addition)

CO/C=C/[Si](C)(C)C
- CC(C=O)[Si](C)(C)C: activation energy 75.0 ± 0.6 kcal/mol, reaction energy -16.7 ± 0.6 kcal/mol  ([1,3] shift of a group)
- C#C[Si](C)(C)C.CO: activation energy 77.2 ± 0.6 kcal/mol, reaction energy 27.2 ± 0.6 kcal/mol  (loss of methanol)
- C.COC1=C[Si]1(C)C: activation energy 96.7 ± 0.6 kcal/mol, reaction energy 44.0 ± 0.6 kcal/mol  (loss of methane)

CC1(C)COC(=O)/C(=C\O)C1
- CC1(C)COC(O)=C(C=O)C1: activation energy 6.2 ± 0.5 kcal/mol, reaction energy 5.2 ± 0.5 kcal/mol  ([1,5] hydrogen shift)

CSC(F)N=C=O
- CS/C=N/C(=O)F: activation energy 34.6 ± 0.5 kcal/mol, reaction energy -4.6 ± 0.5 kcal/mol  ([1,3] shift of a group)
- CSC(=O)/N=C/F: activation energy 37.7 ± 0.5 kcal/mol, reaction energy 1.9 ± 0.5 kcal/mol  ([1,3] shift of a group)
- C=S.O=C/N=C\F: activation energy 58.2 ± 0.5 kcal/mol, reaction energy 39.6 ± 0.5 kcal/mol
- C=S.O=C/N=C/F: activation energy 60.5 ± 0.5 kcal/mol, reaction energy 40.6 ± 0.5 kcal/mol
- OC1=NC(F)SC1: activation energy 81.0 ± 0.5 kcal/mol, reaction energy -5.8 ± 0.5 kcal/mol
- O=C1CSC(F)N1: activation energy 83.3 ± 0.5 kcal/mol, reaction energy -16.0 ± 0.5 kcal/mol
- CN1C(=O)SC1F: activation energy 93.1 ± 0.5 kcal/mol, reaction energy -1.7 ± 0.5 kcal/mol